Computed activation energies (gas phase, electronic energies; closed-shell steps only; ±1.4 kJ/mol)

Reactant: CC(C)[C@H](O)[C@@H](C)O
Product: C=CC(O)C(C)C.O
Barrier: 288 kJ/mol

Reactant: CC(C)[C@H](O)[C@@H](C)O
Product: CC(C)=CC(C)O.O
Barrier: 292 kJ/mol

Reactant: CC(C)[C@H](O)[C@@H](C)O
Product: C/C(O)=C/C(C)C.O
Barrier: 308 kJ/mol

Reactant: CC(C)[C@H](O)[C@@H](C)O
Product: CC(O)C=O.CCC
Barrier: 373 kJ/mol

Reactant: CC(C)[C@H](O)[C@@H](C)O
Product: CC(C)CO.CC=O
Barrier: 414 kJ/mol